Calculated relative energies of isomers, kcal/mol (gas phase, electronic energies; best shapes found; machine-learned potential)

C=C(O)C(=C)OC=O  0.0
C=C=C(CO)OC=O  20.1 ± 0.3
O=COCC#CCO  20.6 ± 0.3

C=CC(O)(F)Br  0.0
OC/C=C(\F)Br  12.9 ± 0.4
F[C@@H](Br)[C@H]1CO1  21.3 ± 0.4

BN(CC)CC  0.0
C=[N+]([BH2-]C)CC  24.0 ± 0.4
[BH3-]/[N+](=C\C)CC  24.1 ± 0.4

CC1(C)CSCSC1=O  0.0
CC(C)=C1OCSCS1  25.1 ± 0.6
[CH2-][S+]1C(=C(C)C)OC1S  80.2 ± 0.7
C=[O+]C(SC[S-])=C(C)C  98.5 ± 2.1

CB(C)OC(C)CC(C)=O  0.0
CB(C)OCCCC(C)=O  2.9 ± 0.7
C[BH-](C)[O+]1CC1CC(C)=O  68.4 ± 0.7

CC(C)C1NN(C)CO1  0.0
CC(C)C1CN(N)CO1  0.6 ± 0.6
CN1COCC(C)(C)N1  1.5 ± 0.6
CC(C)=COCN(C)N  15.2 ± 0.6